Calculated reactions and barriers (gas phase, no zero-point energy; relative to separate molecules; products apart, ions in contact; closed-shell steps only)

Cl[C@@]12C[C@@]1([CH3:4])C2.O[B:1]1OC[C:2]1=[S:3]>>O[B:1]1OC[C@H:2]([CH2:4][C@@]23C[C@@]2(Cl)C3)[S:3]1
broken B1–C2, C4–H5; formed B1–S3, C2–C4, C2–H5
Ea = 60.9 ± 0.8 kcal/mol, ΔE = -55.8 ± 0.8 kcal/mol

CC1C[N:1]([CH3:2])[P:3](C)C1>>CC(C[N:1]=[CH2:2])C[PH:3]C
broken N1–P3, C2–H4; formed P3–H4
Ea = 73.8 ± 2.1 kcal/mol, ΔE = +23.4 ± 0.6 kcal/mol

CP1C[CH:1](C)C[N:2]1C>>CP1C[C-:1](C)C[NH+:2]1C
broken C1–H3; formed N2–H3
Ea = 77.2 ± 0.6 kcal/mol, ΔE = +68.9 ± 0.6 kcal/mol

CN1C[CH:2]([CH3:1])[CH2:3]P1C>>CN(C[CH:2]=[CH2:1])P(C)[CH3:3]
broken C1–H4, C2–C3; formed C3–H4
Ea = 106.3 ± 0.6 kcal/mol, ΔE = +19.6 ± 0.6 kcal/mol

C[CH:1]([NH2:2])[P:3](C#N)C(CCl)=[O:4]>>C[CH:1]=[NH:2].N#C/[P:3]=C(\CCl)[OH:4]
broken C1–P3, N2–H5; formed O4–H5
Ea = 27.3 ± 0.7 kcal/mol, ΔE = +26.5 ± 0.7 kcal/mol

N#C[P:3](C(CCl)=[O:4])[CH:2](N)[CH3:1]>>N#C/[P:3]=C(\CCl)[OH:4].N[CH:2]=[CH2:1]
broken C1–H5, C2–P3; formed O4–H5
Ea = 40.2 ± 0.7 kcal/mol, ΔE = +29.5 ± 0.7 kcal/mol

N[CH:2]([CH3:1])[P:3](C#[N:4])C(=O)CCl>>N[CH:2]=[CH2:1].O=C(CCl)[P:3]=C=[NH:4]
broken C1–H5, C2–P3; formed N4–H5
Ea = 46.0 ± 0.7 kcal/mol, ΔE = +41.8 ± 0.7 kcal/mol

CC(P(C#N)[C:2](CCl)=[O:3])[NH2:1]>>C[C@H]1P(C#N)[C@:2](CCl)([OH:3])[NH:1]1
broken N1–H4; formed N1–C2, O3–H4
Ea = 46.5 ± 0.7 kcal/mol, ΔE = +5.3 ± 0.7 kcal/mol

CC(N)P(C#N)C(=[O:1])[CH2:2]Cl>>CC(N)P(C#N)/C([OH:1])=[CH:2]\Cl
broken C2–H3; formed O1–H3
Ea = 69.0 ± 0.7 kcal/mol, ΔE = +9.6 ± 0.7 kcal/mol

CC[CH2:1][C:2](C)(CC)[Br:3]>>CC/[CH:1]=[C:2](\C)CC.[BrH:3]
broken C1–H4, C2–Br3; formed Br3–H4
Ea = 45.1 ± 0.6 kcal/mol, ΔE = +22.5 ± 0.6 kcal/mol

CCC[C:1](CC)([CH3:2])[Br:3]>>CCC[C:1](CC)=[CH2:2].[BrH:3]
broken C1–Br3, C2–H4; formed Br3–H4
Ea = 45.7 ± 0.6 kcal/mol, ΔE = +23.1 ± 0.6 kcal/mol

CCC[C:1](C)([Br:2])[CH2:3]C>>CCC/[C:1](C)=[CH:3]\C.[BrH:2]
broken C1–Br2, C3–H4; formed Br2–H4
Ea = 48.2 ± 0.6 kcal/mol, ΔE = +22.0 ± 0.6 kcal/mol

CCC[C:1](CC)([CH3:2])[Br:3]>>CCC[CH:1](CC)[CH2:2][Br:3]
broken C1–Br3, C2–H4; formed C1–H4, C2–Br3
Ea = 63.2 ± 0.6 kcal/mol, ΔE = +3.5 ± 0.6 kcal/mol

CCPO[CH:4]=[CH2:3].O=[C:1]=NN=[S:2]>>CCPO[CH:4]1[C:1](=O)N=N[S:2][CH2:3]1
formed C1–C4, S2–C3
Ea = 12.2 ± 0.8 kcal/mol, ΔE = -38.2 ± 0.8 kcal/mol

C=CO[PH:2]CC.O=C=N[N:1]=S>>C=C/[O+]=[P:2]/CC.O=C=N[NH:1][S-]
broken P2–H3; formed N1–H3
Ea = 20.3 ± 2.1 kcal/mol, ΔE = +9.6 ± 2.2 kcal/mol

CCPO[CH:4]=[CH2:3].O=C=[N:1][N:2]=S>>CCPO[CH:4]([N:1]=C=O)[CH2:3][N:2]=S
broken N1–N2; formed N1–C4, N2–C3
Ea = 28.3 ± 0.8 kcal/mol, ΔE = -41.9 ± 2.1 kcal/mol

C[N:3](/C(F)=[C:4](/N)C=O)[CH2:2][CH3:1]>>C/[N:3]=C(\F)[CH:4](N)C=O.[CH2:1]=[CH2:2]
broken C1–H5, C2–N3; formed C4–H5
Ea = 58.2 ± 0.7 kcal/mol, ΔE = +22.4 ± 0.7 kcal/mol

C[CH2:1][N:2](C)/C(F)=C(/N)C=[O:3]>>C[CH2:1][O:3]/C=C(N)\C(F)=[N:2]\C
broken C1–N2; formed C1–O3
Ea = 67.0 ± 0.7 kcal/mol, ΔE = +9.3 ± 0.7 kcal/mol

CCN(C)/C(F)=C(/[NH2:1])[CH:2]=[O:3]>>CCN(C)/C(F)=C1/[NH:1][CH:2]1[OH:3]
broken N1–H4; formed N1–C2, O3–H4
Ea = 69.9 ± 0.7 kcal/mol, ΔE = +40.2 ± 0.7 kcal/mol

C[N:3](/C(F)=C(/N)C=O)[CH2:2][CH3:1]>>C[NH:3]/C(F)=C(/N)C=O.[CH2:1]=[CH2:2]
broken C1–H4, C2–N3; formed N3–H4
Ea = 76.8 ± 0.7 kcal/mol, ΔE = +23.6 ± 0.7 kcal/mol

CN([CH2:1]C)/[C:2](F)=C(/N)C=O>>C/[N+](=[CH:1]\C)[CH:2](F)/C(N)=C\[O-]
broken C1–H3; formed C2–H3
Ea = 79.4 ± 2.1 kcal/mol, ΔE = +41.7 ± 0.8 kcal/mol

C[CH2:1][O:2][NH:3]C#[C:4]C(=O)CN>>C[CH:1]=[O:2].NCC(=O)[CH:4]=C=[NH:3]
broken C1–H5, O2–N3; formed C4–H5
Ea = 25.1 ± 0.7 kcal/mol, ΔE = -47.9 ± 0.7 kcal/mol

CCONC#[C:1]C(=O)C[NH2:2]>>CCON[C][CH:1]1C(=O)C[NH:2]1
broken N2–H3; formed C1–N2, C1–H3
Ea = 56.6 ± 0.7 kcal/mol, ΔE = +16.3 ± 0.7 kcal/mol

CN(P)/C(=C/[CH:2](C)[NH2:3])[CH3:1]>>CN(P)C(/C=[CH:2]/C)=[CH2:1].[NH3:3]
broken C1–H4, C2–N3; formed N3–H4
Ea = 51.1 ± 0.6 kcal/mol, ΔE = +13.1 ± 0.6 kcal/mol

CN(P)/C(=C/[CH:2](N)[CH3:3])[CH3:1]>>CN(P)C(/C=[CH:2]/N)=[CH2:1].[CH4:3]
broken C1–H4, C2–C3; formed C3–H4
Ea = 71.1 ± 0.6 kcal/mol, ΔE = +14.9 ± 0.6 kcal/mol

CC(/[CH:2]=C(/N(C)P)[CH3:1])[NH2:3]>>CC([CH2:2]C(N(C)P)=[CH2:1])[NH2:3]
broken C1–H4, N3–H5; formed C2–H5, N3–H4
Ea = 78.5 ± 0.6 kcal/mol, ΔE = -0.2 ± 0.6 kcal/mol